Loss of ethane, calculated barrier and reaction energy (gas phase, electronic energies; products apart; closed-shell steps only; machine-learned potential)

barrier, reaction energy in kJ/mol
CCBNC(C)(C)S | B=NC(C)(C)S.CC | 325 ± 2 | 122 ± 2
C=C[C@@H](CC)C[C@H](C=C)OC(F)(F)F | C=C/C=C/C(C=C)OC(F)(F)F.CC | 336 ± 9 | 86 ± 4
CCC(S)Br | CC.S=CBr | 348 ± 2 | 96 ± 2
CCC(N)(O)CNC | CC.CNCC(=N)O | 407 ± 2 | 43 ± 2
CCC(C)(N)COC | CC.COCC(C)=N | 420 ± 2 | 66 ± 2
CCC(NN=N)C(=S)CN | CC.N=N/N=C\C(=S)CN | 423 ± 3 | 107 ± 3